Calculated reaction energies (gas phase, no zero-point energy; products apart; closed-shell steps only; from a machine-learned potential, ±0.6 kcal/mol)

{"reactant": "C[C@@H]1CCC[C@H](N)O1", "reactions_kcal_mol": [{"product": "CC(O)CCCC=N", "reaction_energy": 16.3}, {"product": "CC(N)CCCC=O", "reaction_energy": 11.0}, {"product": "CC1CCC=CO1.N", "reaction_energy": 18.7, "type": "loss of ammonia"}, {"product": "C/C=C/CCC(N)O", "reaction_energy": 16.1}, {"product": "CCCC(C)OC=N", "reaction_energy": 10.1}]}


{"reactant": "CO[C@@H](C)[C@H](SC)[C@H](C)O", "reactions_kcal_mol": [{"product": "C/C=C(/SC)C(C)OC.O", "reaction_energy": 12.9, "type": "loss of water"}, {"product": "CO/C(C)=C\\C(C)O.CS", "reaction_energy": 22.1, "type": "loss of methanethiol"}, {"product": "C=C[C@H](SC)[C@H](C)O.CO", "reaction_energy": 17.6, "type": "loss of methanol"}, {"product": "CC=O.COC(C)CSC", "reaction_energy": 15.7, "type": "loss of acetaldehyde"}, {"product": "C.CO[C@@H](C)[C@@H](C=O)SC", "reaction_energy": 11.5, "type": "loss of methane"}]}